Easiest reactions found, calculated (gas phase, no zero-point energy; products apart; ±0.6 kcal/mol)

Reactant: C=C(Cl)COC(C)CC
Product: C=C(C)Cl.CCC(C)=O
Reaction energy: -3.8 kcal/mol
Barrier: 46.6 kcal/mol

Reactant: C=C(Cl)COC(C)CC
Product: C/C=C/C.C=C(Cl)CO
Reaction energy: 15.8 kcal/mol
Barrier: 68.5 kcal/mol

Reactant: C=C(Cl)COC(C)CC
Product: C=C(Cl)CO.C=CCC
Reaction energy: 18.3 kcal/mol
Barrier: 69.8 kcal/mol

Reactant: C=C(Cl)COC(C)CC
Product: C#CCOC(C)CC.Cl
Reaction energy: 32.8 kcal/mol
Barrier: 74.6 kcal/mol

Reactant: C=C(Cl)COC(C)CC
Product: CC[C@@H]1C[C@@](C)(Cl)CO1
Reaction energy: -21.4 kcal/mol
Barrier: 95.1 kcal/mol

* * *

Reactant: CCC(C)(F)C[SiH3]
Product: C=C(C)CC.F[SiH3]
Reaction energy: -15.0 kcal/mol
Barrier: 29.3 kcal/mol

Reactant: CCC(C)(F)C[SiH3]
Product: CC/C(C)=C\[SiH3].F
Reaction energy: 16.3 kcal/mol
Barrier: 53.9 kcal/mol

Reactant: CCC(C)(F)C[SiH3]
Product: CCC1(C)C[SiH2]1.F
Reaction energy: 27.5 kcal/mol
Barrier: 67.2 kcal/mol

Reactant: CCC(C)(F)C[SiH3]
Product: CC1(F)CC[SiH2]C1.[H][H]
Reaction energy: 12.2 kcal/mol
Barrier: 83.8 kcal/mol

* * *

Reactant: C=C(C)C(Cl)/C=C/S
Product: C=C(C)/C=C/C=S.Cl
Reaction energy: 6.8 kcal/mol
Barrier: 38.0 kcal/mol

Reactant: C=C(C)C(Cl)/C=C/S
Product: C=C(C)/C=C\C=S.Cl
Reaction energy: 11.6 kcal/mol
Barrier: 41.6 kcal/mol

Reactant: C=C(C)C(Cl)/C=C/S
Product: CC1(C)[C@@H](Cl)[C@@H]1C=S
Reaction energy: 4.0 kcal/mol
Barrier: 46.2 kcal/mol

Reactant: C=C(C)C(Cl)/C=C/S
Product: C[C@@]12C[C@H](S)[C@@H]1[C@@H]2Cl
Reaction energy: 11.0 kcal/mol
Barrier: 49.6 kcal/mol

Reactant: C=C(C)C(Cl)/C=C/S
Product: C=C(C)C(Cl)CC=S
Reaction energy: -0.9 kcal/mol
Barrier: 58.2 kcal/mol

* * *

Reactant: C=COC(N)(Cl)CCC
Product: C=CO/C(N)=C/CC.Cl
Reaction energy: 20.9 kcal/mol
Barrier: 19.6 kcal/mol

Reactant: C=COC(N)(Cl)CCC
Product: C=COC(=N)CCC.Cl
Reaction energy: 8.4 kcal/mol
Barrier: 21.3 kcal/mol

Reactant: C=COC(N)(Cl)CCC
Product: CC/C=C(/N)Cl.CC=O
Reaction energy: 10.9 kcal/mol
Barrier: 47.0 kcal/mol

Reactant: C=COC(N)(Cl)CCC
Product: C=CN.CCCC(=O)Cl
Reaction energy: 0.7 kcal/mol
Barrier: 55.3 kcal/mol

Reactant: C=COC(N)(Cl)CCC
Product: C#C.CCCC(N)(O)Cl
Reaction energy: 31.0 kcal/mol
Barrier: 83.7 kcal/mol

Reactant: C=COC(N)(Cl)CCC
Product: CC[C@@H]1[C@@H](C)O[C@]1(N)Cl
Reaction energy: -5.1 kcal/mol
Barrier: 97.7 kcal/mol

* * *

Reactant: C/C=C/C(/N=C(/C)F)=C(/C)O
Product: CC/C=C(/N=C(/C)F)C(C)=O
Reaction energy: -7.0 kcal/mol
Barrier: 25.1 kcal/mol

Reactant: C/C=C/C(/N=C(/C)F)=C(/C)O
Product: C=C(O)C(/C=C/C)=N\C(C)F
Reaction energy: 9.7 kcal/mol
Barrier: 46.1 kcal/mol

Reactant: C/C=C/C(/N=C(/C)F)=C(/C)O
Product: CC/C=C(\N=C(\C)F)C(C)=O
Reaction energy: -11.0 kcal/mol
Barrier: 61.4 kcal/mol

* * *

Reactant: NC(N)(C=O)CO
Product: N=C(N)C(O)CO
Reaction energy: -8.8 kcal/mol
Barrier: 32.2 kcal/mol

Reactant: NC(N)(C=O)CO
Product: N.N=C(C=O)CO
Reaction energy: 13.9 kcal/mol
Barrier: 53.2 kcal/mol

Reactant: NC(N)(C=O)CO
Product: N[C@@]1(CO)N[C@@H]1O
Reaction energy: 15.5 kcal/mol
Barrier: 61.9 kcal/mol

Reactant: NC(N)(C=O)CO
Product: C=C(N)N.O=CO
Reaction energy: -3.1 kcal/mol
Barrier: 67.6 kcal/mol

Reactant: NC(N)(C=O)CO
Product: C=O.NC(N)C=O
Reaction energy: 23.0 kcal/mol
Barrier: 89.0 kcal/mol

Reactant: NC(N)(C=O)CO
Product: NC(N)(C=O)C=O.[H][H]
Reaction energy: 29.1 kcal/mol
Barrier: 92.3 kcal/mol